Calculated reactions, lowest barriers found (gas phase, no zero-point energy; products apart; closed-shell steps only)

FCC/C=C/c1cccs1
→ FCC[C@H]1C=C2SC=C[C@@H]21: barrier 243 ± 3 kJ/mol   energy change 166 ± 3 kJ/mol
→ C=C/C=C/c1cccs1.F: barrier 262 ± 3 kJ/mol   energy change 33 ± 3 kJ/mol
→ FC/C=C\C=C1/CC=CS1: barrier 336 ± 3 kJ/mol   energy change 82 ± 3 kJ/mol
→ F[C@H]1C[C@@H]1/C=C1\CC=CS1: barrier 346 ± 3 kJ/mol   energy change 127 ± 3 kJ/mol


Cc1ccc(/C=C\CS(C)=O)cc1
→ C=CCc1ccc(C)cc1.C=S=O: barrier 176 ± 4 kJ/mol   energy change 82 ± 4 kJ/mol
→ [CH2-][S+](O)C/C=C\c1ccc(C)cc1: barrier 211 ± 4 kJ/mol   energy change 120 ± 4 kJ/mol


CC/C=C\CCC(=O)O
→ CCCC1CCC(=O)O1: barrier 244 ± 2 kJ/mol   energy change -39 ± 2 kJ/mol
→ CC/C=C\CC=C(O)O: barrier 316 ± 2 kJ/mol   energy change 115 ± 2 kJ/mol
→ CC/C=C\CC=C=O.O: barrier 332 ± 2 kJ/mol   energy change 165 ± 2 kJ/mol
→ C/C=C\[C@H]1CC[C@H](O)O1: barrier 335 ± 2 kJ/mol   energy change 74 ± 2 kJ/mol
→ CCC1C=CCC1(O)O: barrier 341 ± 2 kJ/mol   energy change 39 ± 2 kJ/mol